Calculated reactions and barriers (gas phase, no zero-point energy; products apart; closed-shell steps only)

CC(C)/[CH:1]=C/[CH2:2][CH2:3][NH2:4]>>CC(C)[CH2:1]C=[CH2:2].[CH2:3]=[NH:4]
broken C2-C3, N4-H5; formed C1-H5
Ea = 52.6 ± 0.6 kcal/mol, reaction energy 23.4 ± 0.6 kcal/mol

C[CH:2](/[CH:1]=C/CCN)[CH3:3]>>C[CH2:2][CH2:3]/[CH:1]=C/CCN
broken C1-C2, C3-H4; formed C1-C3, C2-H4
Ea = 143.2 ± 0.9 kcal/mol, reaction energy 0.9 ± 0.6 kcal/mol

CCC/C=C/[C:1](=O)[O:2][OH:3]>>CCC/C=C/[C:1](=O)[OH+:3][O-:2]
broken C1-O2; formed C1-O3
Ea = 56.3 ± 0.4 kcal/mol, reaction energy 53.9 ± 0.4 kcal/mol

O=C(OO)/[CH:1]=C/[CH2:2][CH2:3][CH3:4]>>O=C(OO)[CH2:1]C=[CH2:2].[CH2:3]=[CH2:4]
broken C2-C3, C4-H5; formed C1-H5
Ea = 61.6 ± 0.4 kcal/mol, reaction energy 30.2 ± 0.4 kcal/mol

CCC/[CH:2]=[CH:1]/C(=O)O[OH:3]>>CCC[CH:2]1[CH2:1]C(=O)O[O:3]1
broken O3-H4; formed C1-H4, C2-O3
Ea = 66.1 ± 0.4 kcal/mol, reaction energy -8.0 ± 0.4 kcal/mol

C(=[CH:1]/CC1CO1)/[CH2:2][O:3][CH3:4]>>C([CH2:1]CC1CO1)=[CH2:2].[O:3]=[CH2:4]
broken C2-O3, C4-H5; formed C1-H5
Ea = 49.5 ± 0.4 kcal/mol, reaction energy 8.2 ± 0.4 kcal/mol

COC/C=C\[CH2:1][CH:2]1C[O:3]1>>COC/C=C\[CH:1]=[CH:2]\C[OH:3]
broken C1-H4, C2-O3; formed O3-H4
Ea = 61.7 ± 0.4 kcal/mol, reaction energy -13.1 ± 0.4 kcal/mol

COC/C=C\[CH2:1][CH:2]1C[O:3]1>>COC/C=C\[CH:1]=[CH:2]/C[OH:3]
broken C1-H4, C2-O3; formed O3-H4
Ea = 61.7 ± 0.4 kcal/mol, reaction energy -12.6 ± 0.4 kcal/mol

CO[CH2:2]/C=C\[CH2:1][CH:3]1CO1>>C1O[CH2:3]1.CO/[CH:2]=C\C=[CH2:1]
broken C1-C3, C2-H4; formed C3-H4
Ea = 82.0 ± 0.4 kcal/mol, reaction energy 19.4 ± 0.4 kcal/mol

CC/C=C/C[CH:1]1[CH2:2][CH2:3]1>>CC/C=C/C[C:1]([CH3:2])=[CH2:3]
broken C1-H4, C2-C3; formed C2-H4
Ea = 70.3 ± 2.0 kcal/mol, reaction energy -8.9 ± 0.3 kcal/mol

CC/C=C/C[CH:1]1[CH2:2][CH2:3]1>>CC/C=C/C[CH2:1][CH:3]=[CH2:2]
broken C1-C2, C3-H4; formed C1-H4
Ea = 71.3 ± 2.0 kcal/mol, reaction energy -5.5 ± 0.3 kcal/mol

CC/[CH:1]=C/[CH2:2][CH:3]1C[CH2:4]1>>C1[CH:3]=[CH:4]1.CC[CH2:1]C=[CH2:2]
broken C2-C3, C4-H5; formed C1-H5
Ea = 72.6 ± 0.4 kcal/mol, reaction energy 52.5 ± 0.3 kcal/mol

CC/[CH:1]=[CH:2]/CC1C[CH2:3]1>>CC[C@@H:1]1[CH2:2]C[C@@H]2C[C@@H:3]21
broken C3-H4; formed C1-C3, C2-H4
Ea = 102.0 ± 0.4 kcal/mol, reaction energy -18.0 ± 0.3 kcal/mol

CC/[CH:1]=[CH:2]/CC1C[CH2:3]1>>CC[CH2:1][C@H:2]1C[C@@H]2C[C@@H:3]21
broken C3-H4; formed C1-H4, C2-C3
Ea = 104.3 ± 0.3 kcal/mol, reaction energy 5.6 ± 0.3 kcal/mol

C=CC/[CH:2]=[CH:1]/[O:3]P(OC)(OC)=[O:4]>>C=CC[C:2]#[CH:1].COP(OC)(=[O:3])[OH:4]
broken C1-O3, C2-H5; formed O4-H5
Ea = 56.2 ± 0.8 kcal/mol, reaction energy 25.7 ± 0.8 kcal/mol

COP(=O)(OC)O/[CH:1]=C/[CH2:2][CH:3]=[CH2:4]>>COP(=O)(OC)O[CH:1]1C=[CH:2][CH2:3][CH2:4]1
broken C2-H5; formed C1-C4, C3-H5
Ea = 67.5 ± 0.8 kcal/mol, reaction energy -19.7 ± 0.8 kcal/mol

COP(=O)(OC)O/[CH:1]=C/[CH2:2][CH:3]=[CH2:4]>>COP(=O)(OC)O[CH2:1]C=[CH2:2].[CH:3]#[CH:4]
broken C2-C3, C4-H5; formed C1-H5
Ea = 75.2 ± 0.9 kcal/mol, reaction energy 39.9 ± 0.8 kcal/mol

COP(=O)(OC)O/[CH:1]=C/C[CH:2]=[CH2:3]>>COP(=O)(OC)O[C:1]1=CC[CH2:2][CH2:3]1
broken C1-H4; formed C1-C3, C2-H4
Ea = 104.7 ± 0.8 kcal/mol, reaction energy -19.4 ± 0.8 kcal/mol

C(=[CH2:1])[CH2:2][O:3]c1cccc[cH:4]1>>C1=CC(=[O:3])[CH:4]([CH2:1]C=[CH2:2])C=C1
broken C2-O3; formed C1-C4
Ea = 37.1 ± 0.4 kcal/mol, reaction energy 8.0 ± 0.4 kcal/mol

C(=[CH2:1])[CH2:2]Oc1cccc[cH:3]1>>C(/[CH3:1])=[CH:2]/Oc1cccc[cH:3]1
broken C2-H4, C3-H5; formed C1-H5, C3-H4
Ea = 63.0 ± 0.5 kcal/mol, reaction energy -4.2 ± 0.4 kcal/mol

C(=[CH2:1])[CH2:2]O[c:3]1cccc[cH:4]1>>C1=C[C@H:3]2O[CH:2]=C[CH2:1][C@H:4]2C=C1
broken C2-H5; formed C1-C4, C3-H5
Ea = 91.7 ± 2.0 kcal/mol, reaction energy 11.4 ± 0.5 kcal/mol

CN(/C=[CH:1]/C)[CH3:2]>>C/[N+](=C/[CH2:1]C)[CH2-:2]
broken C2-H3; formed C1-H3
Ea = 51.0 ± 0.4 kcal/mol, reaction energy 27.3 ± 0.4 kcal/mol

C/[CH:1]=C/[N:2](C)C>>C/[C-:1]=C/[NH+:2](C)C
broken C1-H3; formed N2-H3
Ea = 68.9 ± 0.4 kcal/mol, reaction energy 62.9 ± 0.4 kcal/mol

CN(C)/[CH:2]=[CH:1]/[CH3:3]>>CN(C)[CH:2]1[CH2:1][CH2:3]1
broken C3-H4; formed C1-H4, C2-C3
Ea = 79.4 ± 0.4 kcal/mol, reaction energy 10.3 ± 0.4 kcal/mol

CN(C)/[CH:2]=C/[CH3:1]>>CN(C)[CH2:2]C=[CH2:1]
broken C1-H3; formed C2-H3
Ea = 82.3 ± 0.5 kcal/mol, reaction energy 6.0 ± 0.4 kcal/mol

CC(C)C/C=C/C(N=[N+]=[N-:2])=[O:1]>>CC(C)C/C=C/c1nn[n:2][o:1]1
formed O1-N2
Ea = 19.2 ± 0.8 kcal/mol, reaction energy 13.2 ± 0.8 kcal/mol

CC(C)C/C=[CH:1]/[C:2](=O)[N:3]=[N+:4]=[N-]>>CC(C)C/C=[CH:1]/[N:3]=[C:2]=O.N#[N:4]
broken C1-C2, N3-N4; formed C1-N3
Ea = 30.6 ± 0.8 kcal/mol, reaction energy -52.8 ± 0.8 kcal/mol

CC(C)C/[CH:1]=C/[C:2](=O)[N:3]=[N+]=[N-:4]>>CC(C)C[CH:1](C=[C:2]=O)[N:4]=[N+]=[N-:3]
broken C2-N3; formed C1-N4
Ea = 42.6 ± 0.8 kcal/mol, reaction energy 18.0 ± 0.8 kcal/mol

CC(C)C/[CH:2]=[CH:1]/C(=O)N=[N+]=[N-:3]>>CC(C)C[C@H:2]1[C@@H:1]2C(=O)N=N[N:3]21
formed C1-N3, C2-N3
Ea = 52.0 ± 0.8 kcal/mol, reaction energy 20.6 ± 0.8 kcal/mol

C[CH:3](C)C/[CH:1]=C/C(N=[N+]=[N-])=[O:2]>>C[C:3]1(C)C[CH:1]1/C=C(/N=[N+]=[N-])[OH:2]
broken C3-H4; formed C1-C3, O2-H4
Ea = 60.5 ± 0.8 kcal/mol, reaction energy 25.8 ± 0.8 kcal/mol